Calculated relative energies of isomers, kJ/mol (gas phase, electronic energies; best shapes found; ±1.9 kJ/mol)

C=N/C=C(\Br)SF < C=N/C=C(/Br)SF < F[S+]1C=NC[C-]1Br < FSC1(Br)C=NC1
0, 4, 6, 19

C=C1NSCS1 < [C]1CSCSN1 < C#CNSCS
0, 136, 148

CC(=N)C(C)C < CCCC(C)=N < C=C(C)C(C)N < C[C@H]1C[C@@]1(C)N
0, 2, 33, 59

CCN1CNN=CC1S < CCN1CNN[C@H]2S[C@H]21 < CC[NH+]1CNN=CC1[S-]
0, 26, 64